Calculated relative energies of isomers, kJ/mol (gas phase, electronic energies; best shapes found; from a machine-learned potential)

CPC(N)=O  0
CPC(=N)O  51 ± 1
C/P=C(\N)O  68 ± 2
CC1(N)OP1  91 ± 2

CC1(C)C[C@@H](Br)N(N)[C@@H](Cl)C1  0
C=C(Cl)N(N)C(Br)CC(C)C  76 ± 3
C/C(Cl)=[N+](/[NH-])C(Br)CC(C)C  145 ± 3
C/C(Cl)=[N+](\[NH-])C(Br)CC(C)C  161 ± 3